Calculated barriers (electronic energies, gas phase; relative to separate molecules; closed-shell steps only; from a machine-learned potential)

CC/C(SC)=C(\C)[O:1][C:2](=O)[CH3:3] → CC/C(SC)=C(\C)[OH:1].O=[C:2]=[CH2:3] (loss of ketene): broken O1–C2, C3–H4; formed O1–H4; activation energy 69.7 ± 0.8 kcal/mol

CS/C(=C(\OC(C)=O)[CH3:3])[CH2:2][CH3:1] → CSC(C(OC(C)=O)=[CH2:3])=[CH2:2].[CH4:1] (loss of methane): broken C1–C2, C3–H4; formed C1–H4; activation energy 83.3 ± 2.1 kcal/mol

---

C/C(=C/C(N)=[NH:1])[NH:2]Cl → C/C(C=C(N)[NH2:1])=[N:2]\Cl ([1,5] hydrogen shift): broken N2–H3; formed N1–H3; activation energy 4.9 ± 0.6 kcal/mol

C/C(=[CH:1]/C(=N)N)[NH:2][Cl:3] → CC([CH:1](C(=N)N)[Cl:3])=[NH:2] ([1,3] shift of a group): broken N2–Cl3; formed C1–Cl3; activation energy 41.7 ± 2.1 kcal/mol

C/C(=C/C(N)=[NH:1])[NH:2][Cl:3] → CC(/C=C(/N)[NH:1][Cl:3])=[NH:2] ([1,5] shift of a group): broken N2–Cl3; formed N1–Cl3; activation energy 42.4 ± 2.1 kcal/mol

C/C(NCl)=[CH:1]/C(N)=[NH:2] → CC(NCl)=[C:1]=C(N)[NH2:2] ([1,3] hydrogen shift): broken C1–H3; formed N2–H3; activation energy 66.7 ± 0.6 kcal/mol

---

ClC(Br)[NH2:2].S=C1N=[C:1]=CO1 → [S-]c1n[c:1]([NH2+:2]C(Cl)Br)co1 (addition): formed C1–N2; activation energy -0.1 ± 2.2 kcal/mol

N[CH:3](Cl)[Br:4].S=C1OC=[C:2]=[N:1]1 → N[CH:3](Cl)[n:1]1c(=S)oc[c:2]1[Br:4] (two become one): broken C3–Br4; formed N1–C3, C2–Br4; activation energy 1.8 ± 2.1 kcal/mol

---

C[C@H]1NC[C@H:1](S)[C@H:2]1[F:3] → CC1NC[C:1](S)=[CH:2]1.[FH:3] (loss of hydrogen fluoride): broken C1–H4, C2–F3; formed F3–H4; activation energy 67.1 ± 0.6 kcal/mol

C[C@H]1N[CH2:1][C@H:2]([SH:3])[C@H]1F → C[C@@H](N[CH3:1])[C@H](F)[CH:2]=[S:3] (rearrangement): broken C1–C2, S3–H4; formed C1–H4; activation energy 71.8 ± 0.6 kcal/mol

F[C@@H]1[C@@H](S)[CH2:3]N[C@@H:2]1[CH3:1] → F[C@@H]1[C@@H](S)[CH-:3][NH+]=[CH:2]1.[CH4:1] (loss of methane): broken C1–C2, C3–H4; formed C1–H4; activation energy 88.8 ± 0.6 kcal/mol

F[C@@H]1[C@@H](S)C[NH:3][C@@H:2]1[CH3:1] → F[C@@H]1[C@@H](S)C[NH:3][CH2:1][CH2:2]1 (rearrangement): broken C1–H4, C2–N3; formed C1–N3, C2–H4; activation energy 116.6 ± 0.7 kcal/mol